Easiest reactions found, calculated (gas phase, electronic energies; relative to separate molecules; products apart, ions in contact; closed-shell steps only)

CCC(C)N=S.O=C1CNN1F
1. CCC(C)N[S-].O=C1CN=[N+]1F; activation energy 21.5 ± 2.2 kcal/mol; energy change 6.8 ± 2.2 kcal/mol
2. CC/C(C)=N/SC1(O)CNN1F; activation energy 26.2 ± 2.2 kcal/mol; energy change -32.9 ± 2.2 kcal/mol
3. CC/C(C)=N/SOC1CNN1F; activation energy 35.1 ± 2.2 kcal/mol; energy change -18.6 ± 2.2 kcal/mol

---

C=C=C1CNCCC1(C)F
1. C=C=C1CNCC=C1C.F; activation energy 58.1 ± 0.7 kcal/mol; energy change 12.0 ± 0.8 kcal/mol
2. C=C(F)CCNCC#CC; activation energy 63.9 ± 0.7 kcal/mol; energy change 24.2 ± 0.7 kcal/mol
3. C=C[C@@]12CN1CC[C@]2(C)F; activation energy 73.0 ± 0.7 kcal/mol; energy change 2.0 ± 0.7 kcal/mol
4. C=NCCC(C)(F)C#CC; activation energy 74.7 ± 0.7 kcal/mol; energy change 17.3 ± 0.7 kcal/mol
5. CC#CCNC/C=C(/C)F; activation energy 89.2 ± 0.7 kcal/mol; energy change 22.4 ± 0.7 kcal/mol
6. C=C=C(CN=C)C(C)(C)F; activation energy 109.6 ± 0.7 kcal/mol; energy change 17.2 ± 0.7 kcal/mol

---

CS[C@@]1(/C=C/P)CN[C@@H]2ON21
1. CSC1(/C=C/P)CNC(=O)N1; activation energy 41.2 ± 2.1 kcal/mol; energy change -72.4 ± 0.8 kcal/mol
2. C=S.PC/C=C1/CNC2ON12; activation energy 43.9 ± 0.8 kcal/mol; energy change 26.8 ± 0.8 kcal/mol
3. CSC1(/C=C/P)CN=CN1O; activation energy 61.7 ± 0.8 kcal/mol; energy change -7.6 ± 0.8 kcal/mol

---

CC#C[C@@H]1C(=N)[C@H]1[C@H](O)P
1. CC#C[C@@H]1C(=N)[C@H]1C=P.O; activation energy 55.1 ± 0.7 kcal/mol; energy change 10.0 ± 0.7 kcal/mol
2. CC#C[C@@H]1C(=N)[C@H]1C=O.P; activation energy 69.9 ± 2.1 kcal/mol; energy change 13.0 ± 0.7 kcal/mol
3. CC#C[C@H](C#N)C[C@H](O)P; activation energy 78.9 ± 0.7 kcal/mol; energy change -34.7 ± 0.7 kcal/mol

---

CCOC(O)(SC)SC
1. CCOC(=O)SC.CS; activation energy 34.1 ± 0.7 kcal/mol; energy change -8.4 ± 0.6 kcal/mol
2. CCO.CSC(=O)SC; activation energy 38.5 ± 0.6 kcal/mol; energy change -4.7 ± 0.6 kcal/mol
3. C=C.CSC(O)(O)SC; activation energy 69.3 ± 0.6 kcal/mol; energy change 17.7 ± 0.6 kcal/mol

---

N#COC(CO)/N=C/P
1. O=C=NC(P)/N=C/CO; activation energy 28.2 ± 0.6 kcal/mol; energy change -21.2 ± 0.6 kcal/mol
2. O=C=NC(CO)/N=C/P; activation energy 31.9 ± 0.6 kcal/mol; energy change -25.1 ± 0.6 kcal/mol
3. N#COC(CO)NC=P; activation energy 48.1 ± 0.6 kcal/mol; energy change -3.9 ± 0.6 kcal/mol
4. C=O.N#CO/C=N\CP; activation energy 57.4 ± 0.6 kcal/mol; energy change 22.8 ± 0.6 kcal/mol